Calculated relative energies of isomers, kcal/mol (gas phase, no zero-point energy; best shapes found; ±0.6 kcal/mol)

isomer,energy
NC1=NC=CC1N,0.0
N=C1NC=CC1N,1.6
N=C/C=C(/N)C=N,11.9
C=CNC(=N)C=N,14.3
N[C@@]12NC=C[C@@H]1N2,22.0

isomer,energy
O=C1CC[B-]23C[O+]2C13,0.0
C=C/C(O)=C\BC=O,1.6
OC1=CCB2COC21,15.2

isomer,energy
C/P=C1\CCNC1Cl,0.0
CPC1=C(Cl)NCC1,0.5
CP[C@@]12CCN1[C@@H]2Cl,35.8
C=[NH+][C-](Cl)C(=C)PC,40.2

isomer,energy
CC(=N)[C@@H](O)C[C@@H](C)Cl,0.0
C=C(N)[C@@H](O)C[C@@H](C)Cl,6.7
C=CC[C@H](O)[C@@](C)(N)Cl,7.1
CC(=[NH2+])[C@@H]([O-])C[C@@H](C)Cl,46.1

isomer,energy
B[C@H]1CC=CC[C@H](C)C1,0.0
B[C@@]12CC[C@@H]1C[C@H](C)C2,1.7
B=C1CCCCC(C)C1,16.3

isomer,energy
CC1(C(=O)O)CCCS1,0.0
C=CCC(C)(S)C(=O)O,20.5
OC1(O)CC12CCCS2,37.3
CC(CCC=S)=C(O)O,43.6